[R]CC(F)=S ([1,3] hydrogen shift): computed barriers for 5 substituents R (electronic energies, gas phase; closed-shell steps only; lowest routes found)

R = vinyl: C=CCC(F)=S → C=C/C=C(\F)S

| R | barrier (kJ/mol) | reaction energy (kJ/mol) |
|---|---|---|
| phenoxy | 258 ± 3 | 34 ± 3 |
| vinyl | 248 ± 2 | 23 ± 2 |
| propynyl | 243 ± 2 | 27 ± 2 |
| H | 268 ± 1 | 52 ± 1 |
| methoxymethyl | 265 ± 2 | 50 ± 2 |